Calculated reactions, lowest barriers found (electronic energies, gas phase; reactants and products apart; machine-learned potential)

{
 "reactant": "COC1(O)CC=NS1",
 "reactions_kj_mol": [
  {
   "product": "COC(=O)C/C=N\\S",
   "barrier": 163,
   "reaction_energy": -27,
   "error": 2
  },
  {
   "product": "CO.O=C1CC=NS1",
   "barrier": 168,
   "reaction_energy": 15,
   "error": 2,
   "type": "loss of methanol"
  },
  {
   "product": "COC(=O)CCN=S",
   "barrier": 192,
   "reaction_energy": 44,
   "error": 9
  },
  {
   "product": "C=CNSC(=O)OC",
   "barrier": 229,
   "reaction_energy": -14,
   "error": 3
  },
  {
   "product": "COc1ccns1.O",
   "barrier": 240,
   "reaction_energy": -11,
   "error": 2,
   "type": "loss of water"
  },
  {
   "product": "CO.Oc1ccns1",
   "barrier": 250,
   "reaction_energy": 12,
   "error": 2,
   "type": "loss of methanol"
  }
 ]
}
{
 "reactant": "O=C=C(Br)NCCCO",
 "reactions_kj_mol": [
  {
   "product": "[O-]C(Br)=C=[NH+]CCCO",
   "barrier": 62,
   "reaction_energy": 11,
   "error": 3,
   "type": "[1,2] shift of a group"
  },
  {
   "product": "O=C(O)C1(Br)CCCN1",
   "barrier": 270,
   "reaction_energy": -228,
   "error": 3
  },
  {
   "product": "N=CCCO.OC#CBr",
   "barrier": 297,
   "reaction_energy": 180,
   "error": 3
  },
  {
   "product": "C=CCNC(Br)=C=O.O",
   "barrier": 305,
   "reaction_energy": 60,
   "error": 3,
   "type": "loss of water"
  },
  {
   "product": "C=O.CCNC(Br)=C=O",
   "barrier": 392,
   "reaction_energy": 86,
   "error": 3,
   "type": "loss of formaldehyde"
  },
  {
   "product": "C=NC(Br)=C=O.CCO",
   "barrier": 433,
   "reaction_energy": 67,
   "error": 3,
   "type": "loss of ethanol"
  }
 ]
}
{
 "reactant": "C=C(N)SC.C=CNSNC",
 "reactions_kj_mol": [
  {
   "product": "CNS/N=C/CC(C)(N)SC",
   "barrier": 135,
   "reaction_energy": -98,
   "error": 3,
   "type": "addition"
  },
  {
   "product": "CNSNCCCC(=N)SC",
   "barrier": 140,
   "reaction_energy": -111,
   "error": 3,
   "type": "addition"
  },
  {
   "product": "C=C(NC(C)NSNC)SC",
   "barrier": 220,
   "reaction_energy": -66,
   "error": 3,
   "type": "addition"
  }
 ]
}
{
 "reactant": "CC(O)(S)S.SC[SiH]1CO1",
 "reactions_kj_mol": [
  {
   "product": "C[C@](O)(S)S[Si@H](CO)CS",
   "barrier": 89,
   "reaction_energy": -142,
   "error": 3
  },
  {
   "product": "CC(S)(S)O[SiH]1CO1.CS",
   "barrier": 150,
   "reaction_energy": -92,
   "error": 3
  }
 ]
}
{
 "reactant": "NBCC=O.S=C=C=CS",
 "reactions_kj_mol": [
  {
   "product": "NBCC(O)C(=C=S)C=S",
   "barrier": 15,
   "reaction_energy": -116,
   "error": 3,
   "type": "addition"
  },
  {
   "product": "NB(CC=O)SC#CCS",
   "barrier": 151,
   "reaction_energy": -156,
   "error": 3,
   "type": "addition"
  },
  {
   "product": "NBCCOC(=C=S)C=S",
   "barrier": 203,
   "reaction_energy": -38,
   "error": 3,
   "type": "addition"
  }
 ]
}
{
 "reactant": "CC[C@](C)(N1CS1)[C@](F)([SiH3])Cl",
 "reactions_kj_mol": [
  {
   "product": "C=[N+]([S-])[C@@](C)(CC)[C@](F)([SiH3])Cl",
   "barrier": 109,
   "reaction_energy": -4,
   "error": 3,
   "type": "ring opening"
  },
  {
   "product": "C/C=C(/C)C(F)([SiH3])Cl.C1NS1",
   "barrier": 295,
   "reaction_energy": 93,
   "error": 3
  },
  {
   "product": "CCC(C)(C(=[SiH2])Cl)N1CS1.F",
   "barrier": 322,
   "reaction_energy": 115,
   "error": 3,
   "type": "loss of hydrogen fluoride"
  }
 ]
}